Loss of carbon dioxide: 7 computed examples (gas phase, no zero-point energy; closed-shell steps only)

barrier in kcal/mol
CC(C)CCCC(=O)O | CCCC(C)C.O=C=O | 76.6 ± 0.4
O=C([O-])Cc1cccs1 | C=C=C/C=C\[S-].O=C=O | 46.8 ± 0.7
O=C([O-])Cc1ccco1 | C=C=C/C=C\[O-].O=C=O | 48.8 ± 0.4
O=COC1N=C=CN1 | O=C=O.c1c[nH]cn1 | 47.3 ± 2.1
O=C([O-])CC1CO1 | C=CC[O-].O=C=O | 29.7 ± 0.4
CSN=C=C(C)OC=O | CC#CNSC.O=C=O | 61.8 ± 0.6
O=CSN(O)C(=O)O | O=C=O.O=CSNO | 41.3 ± 0.6